[1,3] hydrogen shift, calculated reaction energy and barrier (gas phase, no zero-point energy; closed-shell steps only; from a machine-learned potential)

(reaction energy, barrier; eV)
N=C([O-])CCl → [NH-]/C(O)=C\Cl: 1.07 ± 0.02, 2.12 ± 0.02
CCC(=S)[SiH](O)CP → CC/C(S)=[Si](\O)CP: 0.92 ± 0.02, 2.51 ± 0.09
CC1=NCC(F)N1C → C=C1[N-]CC(F)[NH+]1C: 2.55 ± 0.02, 3.70 ± 0.02
C=C1CNC=C1Cl → Cc1c[nH]cc1Cl: -0.95 ± 0.02, 3.23 ± 0.02
[BH3-]OC(=[OH+])CN(C)C → [BH3-][OH+]/C(O)=C\N(C)C: 1.11 ± 0.02, 3.61 ± 0.02
OC(C=C=CS)CCS → OC(/C=C\C=S)CCS: -0.66 ± 0.03, 2.07 ± 0.03